[1,4] shift of a group, calculated (gas phase, electronic energies; closed-shell steps only)

(barrier, reaction energy; eV)
C=C/C=C(/[O-])O>>O=[C-]/C=C\CO  2.89 ± 0.01  2.27 ± 0.01
CCN(C)C(F)=C=O>>C=[N+](C)/C(F)=C(\C)[O-]  2.47 ± 0.03  0.27 ± 0.02
C=C(F)N(CCl)CCC>>[CH2-]/[N+](CCC)=C(\F)CCl  1.90 ± 0.03  1.47 ± 0.03
C=C(C)NC(=S)NS(C)(=O)=O>>C=C(C)[NH+](C)C(=S)NS(=O)[O-]  3.41 ± 0.04  0.74 ± 0.03
FC1=CN(CCl)OCC1>>[O-]/[N+](=C\C1(F)CC1)CCl  2.28 ± 0.09  0.83 ± 0.03